Calculated reactions and barriers (electronic energies, gas phase; reactants and products apart; machine-learned potential, ±0.04 eV)

reactant: C=C(C)N1C[PH:3]1.ClC1[S+]=[CH:2]O[BH2-:1]1
product: C=C(C)N1C[PH:3]1.ClC1S[CH2:2]O[BH:1]1
bonds: broken B1–H4, P3–H5; formed C2–H5, H4–P3
barrier: 1.27 eV
reaction energy: -1.11 eV